Calculated relative energies of isomers, kcal/mol (gas phase, electronic energies; best shapes found; from a machine-learned potential, ±0.4 kcal/mol)

isomer,energy
O=[PH](Cl)CBr,0.0
CP(Br)OCl,44.8
ClOPCBr,72.0